Calculated relative energies of isomers, kcal/mol (electronic energies, gas phase; best shapes found; machine-learned potential)

C=N/C(=C/N)NO  0.0
NC1CN=C1NO  3.8 ± 0.5
C/N=C(/C=[NH2+])N[O-]  31.8 ± 2.1

S[C@@H]1CCC[C@@H]1Br  0.0
S[C@@H]1CC[C@H](Br)C1  0.6 ± 0.5
S[C@@H]1CC[C@@H]1CBr  17.8 ± 0.5

C=C=C1SC(=N)[C@@H](C)[C@H]1N  0.0
C=C=C(C=N)S/C(N)=C/C  21.5 ± 0.7
C=C/C(C=N)=[S+]\C([NH-])=C\C  46.0 ± 2.1

CCC(C=O)OC  0.0
C/C=C(\CO)OC  6.8 ± 0.3
C/C=C(/CO)OC  9.2 ± 0.3
CCC1(OC)CO1  14.5 ± 0.3
COC1(C)COC1  19.2 ± 0.3

CC1(F)CC=CC(=O)C1  0.0
CC(C)(F)CC=C=C=O  40.3 ± 0.6
CC1(F)CC=C=C(O)C1  51.4 ± 0.6

C/C=C(/C(=O)S)C(=O)Br  0.0
C/C=C(\C(=O)S)C(=O)Br  0.2 ± 0.6
CC1OC(Br)=C1C(O)=S  24.4 ± 0.6
CC1OC(Br)=C1C(=O)S  24.7 ± 0.6

O=CC1(F)CC(=O)C1  0.0
O=C1COC=C(F)C1  0.0
O=CC1(F)C=C1CO  37.7 ± 0.6
O/C=C(F)\C=C1/CO1  40.5 ± 0.6
O=C[C@@]1(F)C[C@@]12CO2  43.5 ± 0.6

C=C1C(=C(C)C)C=NC1C  0.0
C=C(C)C1=C(C)C2CN2C1  21.3 ± 0.7
C=C1C(=C(C)C)CN2CC12  22.3 ± 0.7
C=C(C)[C@@]12C[C@@H]1[C@H]1CN1C2  31.3 ± 0.7

CCCC(C)(Br)/C=C/F  0.0
CCC(C)(/C=C/F)CBr  1.4 ± 0.6
CC[C@@]1(C)[C@H](Br)[C@@H]1CF  7.9 ± 0.6

CC/C=N/OC=O  0.0
CCC1=NOCO1  2.9 ± 0.5
C/C=C1/NOCO1  22.1 ± 0.5
CCC1(N=O)CO1  41.1 ± 0.5